Easiest reactions found, calculated (gas phase, electronic energies; products apart)

From CC#CC1=C(C)C1C
* C=CC(C)=C=C=CC, activation energy 42.6 ± 0.3 kcal/mol, ΔE = -20.2 ± 0.3 kcal/mol
* C=C/C(C#CC)=C\C, activation energy 67.7 ± 0.4 kcal/mol, ΔE = -28.2 ± 0.3 kcal/mol
* C=C=C=C1[C@H](C)[C@H]1C, activation energy 73.6 ± 0.3 kcal/mol, ΔE = +0.9 ± 0.3 kcal/mol  ([1,5] hydrogen shift)
* C=C=C=C1[C@H](C)[C@@H]1C, activation energy 74.2 ± 0.3 kcal/mol, ΔE = +1.8 ± 0.3 kcal/mol  ([1,5] hydrogen shift)
* C.C=C1C=C1C#CC, activation energy 92.6 ± 0.3 kcal/mol, ΔE = +28.5 ± 0.3 kcal/mol  (loss of methane)
* CC(C)=C=C1C=C1C, activation energy 100.3 ± 0.3 kcal/mol, ΔE = +9.6 ± 0.3 kcal/mol  ([1,5] shift of a group)

From CCC(Cl)(Br)SC
* CC[C-](Br)[S+](C)Cl, activation energy 40.5 ± 0.5 kcal/mol, ΔE = +25.1 ± 0.5 kcal/mol  ([1,2] shift of a group)
* CCC(C)(Cl)SBr, activation energy 60.4 ± 0.6 kcal/mol, ΔE = -6.8 ± 0.5 kcal/mol
* CSC(C)(Cl)CBr, activation energy 71.0 ± 0.6 kcal/mol, ΔE = -2.4 ± 0.5 kcal/mol
* CSC(C)(Br)CCl, activation energy 71.7 ± 0.5 kcal/mol, ΔE = -2.9 ± 0.5 kcal/mol

From CCCOC(=S)CS
* CCCOC1(S)CS1, activation energy 36.4 ± 0.6 kcal/mol, ΔE = +12.1 ± 0.6 kcal/mol
* C=CC.O=C(S)CS, activation energy 43.3 ± 0.6 kcal/mol, ΔE = +13.0 ± 0.6 kcal/mol  (loss of propene)
* CCCSC(=O)CS, activation energy 48.1 ± 0.6 kcal/mol, ΔE = -13.4 ± 0.6 kcal/mol  ([1,3] shift of a group)
* CCCO.S=C1CS1, activation energy 51.2 ± 0.6 kcal/mol, ΔE = +29.7 ± 0.6 kcal/mol
* CCCO/C(S)=C\S, activation energy 60.2 ± 0.6 kcal/mol, ΔE = +13.4 ± 0.6 kcal/mol  ([1,3] hydrogen shift)
* CCC=O.S=CCS, activation energy 74.2 ± 0.6 kcal/mol, ΔE = +20.1 ± 0.6 kcal/mol

From C[C@H](N)[C@](C)(F)C(C)(C)P
* C=C(C(C)N)C(C)(C)P.F, activation energy 55.0 ± 0.7 kcal/mol, ΔE = +15.7 ± 0.7 kcal/mol  (loss of hydrogen fluoride)
* C=CC(C)(F)C(C)(C)P.N, activation energy 73.8 ± 0.7 kcal/mol, ΔE = +15.2 ± 0.7 kcal/mol  (loss of ammonia)
* CC(F)C(C)(C)P.CC=N, activation energy 93.2 ± 0.7 kcal/mol, ΔE = +16.6 ± 0.7 kcal/mol